Hydrogen shift, calculated barrier and reaction energy (gas phase, no zero-point energy; closed-shell steps only; ±2 kJ/mol)

barrier, reaction energy in kJ/mol
CC1=[N+]=C[C@@H]2[BH2-][C@H]12 | C[C@H]1N=C[C@@H]2B[C@@H]21 | 133 | 82
CNC1=CN=NCS1 | C/[NH+]=C1/C[N-]N=CS1 | 147 | 75
O=C1BPC=NC1=O | O=C1[BH2-]PC#[N+]C1=O | 165 | 64
N=C1BOC(N)SC1 | N=C1[BH2-]OC(=[NH2+])SC1 | 166 | 54
O=NCC1[CH-][N+]#COC1 | O=NCC1=CN=COC1 | 177 | -212
CC1=CNCC(=O)C1(C)C | CC1C=[NH+]C=C([O-])C1(C)C | 184 | 61
CCC1(O)CCNN(C)C1 | CCC1(O)C[CH-]N[NH+](C)C1 | 298 | 269
OBOC[SiH]1CON1 | OBOC[SiH]1[CH-]O[NH2+]1 | 303 | 229
CB1SC2OCCCN12 | C[BH-]1SC2=[N+]1CCCO2 | 308 | 36
ClC1CN[SiH2]CO1 | Cl[C-]1C[NH2+][SiH2]CO1 | 318 | 299
O=C/C(F)=C1/CCS1 | [O-]/C=C(\F)C1=CC[SH+]1 | 343 | 270
C[C@@H]1B(S)NC(=S)[C@@H]1C | CC1=C([S-])[NH2+]B(S)C1C | 352 | 195